Easiest reactions found, calculated (gas phase, no zero-point energy; products apart; closed-shell steps only)

reaction, reaction energy, barrier (kJ/mol)
C=C/C(=C/C)[SiH](C)C=N -> C=CC(=C/C)/[Si](C)=C\N | 83 ± 3 | 244 ± 3
C=C/C(=C/C)[SiH](C)C=N -> C[C@@H]1N[C@H]2CC=C1[Si@H]2C | 189 ± 3 | 248 ± 3
C=C/C(=C/C)[SiH](C)C=N -> C=C=C1[C@@H](C)NC[Si@H]1C | 4 ± 3 | 295 ± 3
C=C/C(=C/C)[SiH](C)C=N -> C.C=CC(C=C)=[SiH]C=N | 202 ± 3 | 329 ± 3
C=C(N)C(O)N(C)NN -> C/C(N)=C/O.C=NNN | 55 ± 3 | 232 ± 3
C=C(N)C(O)N(C)NN -> CN1[C@@H](O)[C@](C)(N)N1N | -22 ± 3 | 252 ± 9
C=C(N)C(O)N(C)NN -> CN1NN[C@@](C)(N)[C@@H]1O | -54 ± 3 | 279 ± 3
CCC[C@@H](C)[C@@H]1NC[C@H]1P -> C=N.CCCC(C)/C=C/P | 68 ± 3 | 253 ± 9